Isomers, calculated energies in kJ/mol (gas phase, electronic energies; best shapes found)

| isomer | energy |
|---|---|
| O[C@@H]1COC[C@@]1(F)S | 0 |
| OCCOCC(F)=S | 56 ± 2 |
| OC[C@@H]1OC[C@@]1(F)S | 78 ± 2 |
| OCCO/C=C(\F)S | 85 ± 2 |

| isomer | energy |
|---|---|
| CC1(O)OCN=CB1S | 0 |
| C=NCOC1(C)OB1S | 26 ± 3 |
| CC12OCN(CB1S)O2 | 124 ± 3 |

| isomer | energy |
|---|---|
| CC1(CCO)OCCO1 | 0 |
| C=C(CCO)OCCO | 75 ± 2 |
| C/C(=C/CO)OCCO | 79 ± 2 |

| isomer | energy |
|---|---|
| CC1(CC#N)OCCO1 | 0 |
| C/C(=C\C#N)OCCO | 43 ± 3 |
| C/C(=C/C#N)OCCO | 51 ± 3 |
| C=C(CC#N)OCCO | 72 ± 3 |
| CC1(C=C=N)OCCO1 | 112 ± 3 |

| isomer | energy |
|---|---|
| B/C=N/C(=O)/N=N/CC | 0 |
| B/C=N/C1=NN(CC)O1 | 158 ± 3 |
| BC=NC#[N+]N([O-])CC | 189 ± 3 |

| isomer | energy |
|---|---|
| C=C(F)CCF | 0 |
| C=C(CF)CF | 17 ± 2 |
| FCC1(F)CC1 | 41 ± 2 |

| isomer | energy |
|---|---|
| C=C1C[C@@](O)(Br)[C@H](F)C1(C)C | 0 |
| C=C(C)[C@@H](C)C[C@@H](F)C(=O)Br | 16 ± 3 |
| C=C(C)C(C)(C)C(F)C(=O)Br | 26 ± 3 |
| C=C1CO[C@@H](Br)[C@H](F)C1(C)C | 41 ± 3 |
| C=C1CO[C@@H](Br)[C@@H](F)C1(C)C | 51 ± 3 |
| C=C(C)C(C)(C)/C(F)=C(\O)Br | 112 ± 3 |

| isomer | energy |
|---|---|
| CC/C(N)=[N+](/[O-])C(C)(C)OC | 0 |
| CCC(N)(N=O)C(C)(C)OC | 60 ± 3 |
| COC(C)(C)C(C)(N)CN=O | 73 ± 3 |
| C[CH-]C([NH3+])(N=O)C(C)(C)OC | 317 ± 3 |

| isomer | energy |
|---|---|
| OCC1(O)CCCO1 | 0 |
| OCC/C=C(/O)CO | 78 ± 1 |
| OCCCC1(O)CO1 | 111 ± 1 |
| OC[C@@H](O)[C@H]1CCO1 | 116 ± 1 |

| isomer | energy |
|---|---|
| CN=C=C1/C(=C/Br)C1F | 0 |
| CNC(F)=C=CC#CBr | 10 ± 3 |
| CNC#CC(F)=C=CBr | 11 ± 3 |
| CNC#CC(F)C#CBr | 51 ± 3 |
| CN[C]/C=C(/F)C#CBr | 64 ± 3 |